Computed reactions, easiest found (gas phase, electronic energies; reactants and products apart)

Reactions of NC#CC#CN=O
* N=CC#CC#[N+][O-], barrier 223 ± 2 kJ/mol   energy change -112 ± 2 kJ/mol  ([1,2] hydrogen shift)
* N#CC#CC(N)=O, barrier 239 ± 2 kJ/mol   energy change -411 ± 2 kJ/mol  ([1,5] shift of a group)
* N=C=C=CC#[N+][O-], barrier 242 ± 2 kJ/mol   energy change -80 ± 2 kJ/mol  ([1,4] hydrogen shift)
* N#CC(=O)C#CN, barrier 283 ± 10 kJ/mol   energy change -310 ± 2 kJ/mol  ([1,3] shift of a group)


Reactions of CC(OCO)C(=O)Cl
* CC1OCOC1=O.Cl, barrier 101 ± 2 kJ/mol   energy change -16 ± 2 kJ/mol  (loss of hydrogen chloride)
* C=O.CC=O.Cl.[C-]#[O+], barrier 147 ± 2 kJ/mol   energy change 136 ± 2 kJ/mol
* C[C@H]1OCO[C@]1(O)Cl, barrier 171 ± 2 kJ/mol   energy change -4 ± 2 kJ/mol
* C[C@H]1OCO[C@@]1(O)Cl, barrier 189 ± 2 kJ/mol   energy change -3 ± 2 kJ/mol
* C=O.CC(O)C(=O)Cl, barrier 209 ± 2 kJ/mol   energy change 58 ± 2 kJ/mol  (loss of formaldehyde)
* CC(Cl)C(=O)OCO, barrier 287 ± 2 kJ/mol   energy change -61 ± 2 kJ/mol
* C/C(OCO)=C(\O)Cl, barrier 326 ± 2 kJ/mol   energy change 82 ± 2 kJ/mol  ([1,3] hydrogen shift)


Reactions of C/C=C(/N)CC/C(C)=N/O
* C[C@H]1C(=N)CC[C@]1(C)NO, barrier 186 ± 3 kJ/mol   energy change -24 ± 3 kJ/mol


Reactions of CC[C@]1(O)C[C@H]1SCN
* C=CC(=O)CC.NCS, barrier 188 ± 3 kJ/mol   energy change 11 ± 3 kJ/mol
* C=N.CC[C@]1(O)C[C@H]1S, barrier 203 ± 3 kJ/mol   energy change 95 ± 3 kJ/mol
* C/C=C(\O)CCSCN, barrier 252 ± 3 kJ/mol   energy change -45 ± 3 kJ/mol
* CCC1=CC1SCN.O, barrier 318 ± 3 kJ/mol   energy change 156 ± 3 kJ/mol  (loss of water)


Reactions of CC1=C(S)CC(N)=C1CN
* C=C1C(=N)CC(S)=C1C.N, barrier 148 ± 3 kJ/mol   energy change 41 ± 3 kJ/mol  (loss of ammonia)
* CC1=C(CN)C(N)C=C1S, barrier 153 ± 3 kJ/mol   energy change 38 ± 3 kJ/mol  ([1,5] hydrogen shift)
* C[C@]12S[C@H]1CC(N)=C2CN, barrier 161 ± 3 kJ/mol   energy change 1 ± 3 kJ/mol
* CC1=C(CN)C(N)=CC1S, barrier 170 ± 3 kJ/mol   energy change 4 ± 3 kJ/mol  ([1,5] hydrogen shift)
* CC1=C(CN)C(=N)CC1S, barrier 350 ± 3 kJ/mol   energy change -9 ± 3 kJ/mol  ([1,5] hydrogen shift)


Reactions of O=C=NC1N2CP12
* C=P/N=C/N=C=O, barrier 156 ± 2 kJ/mol   energy change -80 ± 2 kJ/mol
* C=N/P=C\N=C=O, barrier 173 ± 9 kJ/mol   energy change -54 ± 2 kJ/mol
* C=[N+]1[P-]C1N=C=O, barrier 199 ± 9 kJ/mol   energy change 53 ± 2 kJ/mol  (ring opening)
* C=N/P=C/N=C=O, barrier 203 ± 2 kJ/mol   energy change -42 ± 2 kJ/mol
* O=C/N=C\P1C=N1, barrier 224 ± 2 kJ/mol   energy change 61 ± 2 kJ/mol
* O=C/N=C\N1C=P1, barrier 229 ± 2 kJ/mol   energy change 133 ± 2 kJ/mol


Reactions of CC1=C=C(N)B1.ClC1CSC1
* CC1=[BH-]C(=[NH2+])C1C1(Cl)CSC1, barrier 74 ± 4 kJ/mol   energy change -204 ± 3 kJ/mol  (addition)
* CC(BC1(Cl)CSC1)=C=CN, barrier 219 ± 3 kJ/mol   energy change -173 ± 3 kJ/mol


Reactions of C#CCC(F)(Br)C=C=C
* Br.C#C/C=C(/F)CC#C, barrier 177 ± 3 kJ/mol   energy change 76 ± 3 kJ/mol  (loss of hydrogen bromide)
* Br.C#C/C=C(/F)C=C=C, barrier 187 ± 3 kJ/mol   energy change 56 ± 3 kJ/mol  (loss of hydrogen bromide)
* C#C[C@H]1[C@H](C=C)[C@]1(F)Br, barrier 236 ± 9 kJ/mol   energy change 3 ± 3 kJ/mol


Reactions of C/N=C1/N=C=NCC1=O
* C=NC1=C(O)CN=C=N1, barrier 169 ± 3 kJ/mol   energy change 19 ± 3 kJ/mol  ([1,5] hydrogen shift)
* C=C=O.CN=C=NC#N, barrier 179 ± 3 kJ/mol   energy change -33 ± 3 kJ/mol  (retro-[4+2] cycloaddition)
* C=N[C@]12N=C=NC[C@H]1O2, barrier 277 ± 3 kJ/mol   energy change 75 ± 3 kJ/mol
* C=NC12N=C1NCC2=O, barrier 291 ± 3 kJ/mol   energy change 86 ± 3 kJ/mol


Reactions of C1=NN[SiH2]C1.C=C1SC1(C)F
* C[C@]1(F)S[C@H]1CN1C=C[SiH2]N1, barrier 165 ± 3 kJ/mol   energy change -90 ± 3 kJ/mol  (addition)
* C[C@]1(F)S[C@H]1C[Si@@H]1CC=NN1, barrier 180 ± 3 kJ/mol   energy change -172 ± 3 kJ/mol  (addition)
* C[C@]1([C@@H]2C[SiH2]N=N2)S[C@]1(C)F, barrier 193 ± 3 kJ/mol   energy change -78 ± 3 kJ/mol  (addition)


Reactions of C=CC(CS)C(=O)F
* C/C=C\C(=O)F.C=S, barrier 173 ± 2 kJ/mol   energy change 95 ± 2 kJ/mol
* C=CC1CSC1=O.F, barrier 190 ± 2 kJ/mol   energy change 48 ± 2 kJ/mol  (loss of hydrogen fluoride)
* C=C/C=C(\O)F.C=S, barrier 213 ± 2 kJ/mol   energy change 186 ± 2 kJ/mol
* C=C/C=C(/O)F.C=S, barrier 214 ± 2 kJ/mol   energy change 187 ± 2 kJ/mol
* C[C@H]1SC[C@H]1C(=O)F, barrier 218 ± 9 kJ/mol   energy change -25 ± 2 kJ/mol
* C=CC(=C=O)CS.F, barrier 267 ± 2 kJ/mol   energy change 112 ± 2 kJ/mol  (loss of hydrogen fluoride)


Reactions of BCC(B)C.C=C(Cl)C=C=O
* BC(C)CBO/C=C\C(=C)Cl, barrier 39 ± 3 kJ/mol   energy change -236 ± 3 kJ/mol  (addition)
* BCC(C)[BH-]1[O+]=C1/C=C(\C)Cl, barrier 98 ± 4 kJ/mol   energy change -150 ± 3 kJ/mol